Calculated reaction path (gas phase, no zero-point energy; ±3 kJ/mol)

CCO/C(C)=C(/O)S → CCS/C(O)=C(/C)O

18
reactant, positions in Å
C 1.407 -0.217 2.337
C 0.811 -0.664 1.027
O -0.152 0.314 0.629
C -0.714 0.052 -0.604
C -1.863 -0.898 -0.637
C -0.235 0.705 -1.667
O -0.713 0.455 -2.927
S 1.068 1.895 -1.609
H 0.633 -0.118 3.094
H 1.902 0.745 2.219
H 2.141 -0.943 2.682
H 0.324 -1.638 1.130
H 1.577 -0.742 0.249
H -1.551 -1.904 -0.353
H -2.625 -0.574 0.073
H -2.292 -0.942 -1.634
H -0.725 1.285 -3.413
H 0.834 2.263 -0.344

18
transition state, 186 kJ/mol above the reactant
C 1.742 0.035 2.257
C 1.296 -0.730 1.068
O -0.434 0.371 0.551
C -1.012 0.128 -0.637
C -2.039 -0.941 -0.661
C -0.456 0.793 -1.719
O -1.027 0.560 -2.926
S 0.858 1.833 -1.524
H 0.958 0.081 3.012
H 2.033 1.050 1.989
H 2.614 -0.438 2.720
H 0.747 -1.650 1.205
H 1.812 -0.603 0.127
H -1.590 -1.908 -0.413
H -2.824 -0.743 0.068
H -2.478 -1.010 -1.651
H -0.560 1.114 -3.559
H 0.186 1.131 0.347

18
product, -55 kJ/mol relative to the reactant
C 3.087 0.878 0.477
C 1.843 0.110 0.070
O -1.775 -0.277 1.645
C -1.776 -0.411 0.292
C -2.890 -1.264 -0.201
C -0.845 0.161 -0.492
O -0.813 -0.115 -1.847
S 0.394 1.209 0.166
H 2.999 1.255 1.495
H 3.258 1.723 -0.186
H 3.959 0.228 0.431
H 1.666 -0.740 0.726
H 1.916 -0.252 -0.954
H -2.781 -2.276 0.188
H -3.837 -0.869 0.162
H -2.896 -1.297 -1.286
H -0.647 0.711 -2.308
H -1.033 0.300 1.876

Changing bonds at start, saddle and product (Å; atoms numbered as listed): C2–O3 1.43, 2.11, 3.96; S8–H18 1.34, 2.11, 2.41; C2–S8 3.68, 3.67, 1.82; O3–H18 2.39, 1.00, 0.97


C[C@@](O)(S)S/C=C1\CC[C@@H]1N → CC(O)=S.N[C@H]1CC[C@@H]1C=S

24
reactant, positions in Å
C 0.674 3.534 1.323
C 0.798 2.027 1.161
O 2.018 1.542 1.675
S -0.533 1.263 2.120
S 0.672 1.687 -0.637
C 0.806 -0.062 -0.639
C -0.159 -0.831 -1.138
C -1.595 -0.593 -1.536
C -1.881 -2.031 -1.020
C -0.367 -2.340 -1.133
N 0.229 -3.201 -0.145
H -0.275 3.888 0.926
H 0.747 3.789 2.378
H 1.486 4.024 0.786
H 2.716 1.882 1.104
H -0.364 0.035 1.614
H 1.716 -0.497 -0.242
H -2.096 0.242 -1.053
H -1.718 -0.516 -2.616
H -2.563 -2.658 -1.587
H -2.179 -2.014 0.028
H -0.155 -2.745 -2.125
H 0.205 -2.766 0.769
H 1.197 -3.395 -0.361

24
transition state, 132 kJ/mol above the reactant
C 0.705 3.316 1.157
C 0.886 1.817 1.163
O 2.127 1.375 1.510
S -0.393 0.830 1.677
S 0.973 1.665 -1.179
C 0.979 -0.008 -1.132
C -0.194 -0.702 -0.845
C -1.641 -0.454 -1.272
C -1.974 -1.866 -0.727
C -0.470 -2.217 -0.731
N 0.019 -3.010 0.368
H -0.251 3.576 0.715
H 0.733 3.670 2.188
H 1.504 3.803 0.598
H 2.780 1.980 1.139
H -0.209 -0.227 0.397
H 1.926 -0.532 -1.019
H -2.153 0.394 -0.827
H -1.711 -0.393 -2.358
H -2.634 -2.500 -1.313
H -2.339 -1.815 0.299
H -0.192 -2.707 -1.666
H -0.096 -2.515 1.244
H 1.003 -3.215 0.266

24
product, 11 kJ/mol relative to the reactant
C -0.398 3.063 0.982
C 0.032 1.965 1.905
O 1.334 1.643 1.820
S -0.940 1.174 2.937
S 1.782 1.252 -1.708
C 1.575 -0.030 -0.732
C 0.297 -0.648 -0.335
C -1.062 -0.144 -0.844
C -1.514 -1.616 -0.962
C -0.040 -2.043 -1.004
N 0.307 -3.295 -0.398
H -1.445 3.299 1.130
H 0.206 3.954 1.165
H -0.234 2.751 -0.052
H 1.744 2.136 1.098
H 0.286 -0.790 0.750
H 2.460 -0.534 -0.340
H -1.627 0.499 -0.177
H -0.959 0.332 -1.819
H -2.142 -1.906 -1.801
H -1.970 -1.959 -0.032
H 0.327 -2.030 -2.031
H 0.070 -3.305 0.584
H 1.290 -3.506 -0.488

Bond lengths, start to saddle to product (Å; atoms in order): C2–S5 1.83, 2.35, 4.08; S4–H16 1.34, 1.67, 3.18; C7–H16 2.89, 1.33, 1.09